Isomers, calculated energies in kcal/mol (gas phase, electronic energies; best shapes found; from a machine-learned potential)

C[C@H]1N[SiH2][C@@H]2C(=S)[C@H]1C=C2Br  0.0
C/C=N/[SiH2][C@@H]1C(=S)C=C[C@H]1Br  8.4 ± 0.8
C[C@H]1N[SiH2][C@H]2C(Br)=CC1=C2S  30.2 ± 0.8
C[C@H]1N[SiH2]C2=C(S)[C@H]1C=C2Br  31.4 ± 0.8

O=CSCC1CN1CCl  0.0
O[C@H]1SC[C@H]2CN2[C@@H]1Cl  2.1 ± 0.6
O=C[C@@H](Cl)N1C[C@@H]1CS  6.9 ± 0.6
O[CH-][S+]1CC2CN2C1Cl  59.0 ± 0.6

CCC1=C(C)CCC1=O  0.0
CCC1=C(C)CC=C1O  15.5 ± 0.4
CCC1=C(O)CC=C1C  16.8 ± 0.4
CCC1=C(O)C=CC1C  18.7 ± 0.4

CC#CCC#[N+]COC  0.0
CC#CC=C=NC[OH+]C  29.9 ± 0.6
[CH2+]C#CC[C]NCOC  52.9 ± 0.6

CC(=O)C(C)(F)C=O  0.0
C=C(F)C(O)C(C)=O  6.5 ± 0.6
C/C(O)=C(/F)CC=O  9.8 ± 0.6
C=C(F)C(C)(O)C=O  10.7 ± 0.6
C[C@]1(O)[C@H]2OC[C@]21F  49.0 ± 0.6

N/C=C(\F)CSC=S  0.0
C=C(F)C(N)SC=S  4.5 ± 0.6
C=C(F)[C@H]1[NH2+][C@H]([S-])S1  35.4 ± 0.6